[4+2] cycloaddition, calculated (gas phase, no zero-point energy; relative to separate molecules; machine-learned potential, ±0.04 eV)

barrier in eV
- C1=C2CC2NO1.C=C/C=C(\F)Br → F[C@@]1(Br)C=CC[C@]23C[C@H]2NO[C@@H]31: 0.42
- C=C1CPC1=C.C=C1NC1OC → CO[C@@H]1N[C@]12CCC1=C(CP1)C2: 0.90
- C=C1CPC1=C.C=C1NC1OC → CO[C@@H]1N[C@]12CCC1=C(C2)PC1: 0.96
- CC1(C#N)NS1.N#C/N=C(/Cl)Br → C[C@@]1(C2=N[C@](Cl)(Br)N=C=N2)NS1: 1.32
- C#C/N=C1\CO1.N=C(N)C=C=O → C#CN1C(=O)C=C(N)NC12CO2: 0.41
- C=C1C=NC1.OC/C=C/CF → OC[C@@H]1CC2=CN(C2)[C@H]1CF: 1.86
- C=C(C=O)OC.C=C(C=O)SC → COC1(C=O)COC=C(SC)C1: 1.33
- C=C(P)C1=CC1.CC1C(S)=C1Cl → C[C@@H]1[C@@]2(S)[C@H]3CC3=C(P)C[C@@]12Cl: 0.53
- C1=C2CC2NO1.C=C/C=C(\F)Br → F[C@@]1(Br)C=CC[C@H]2ON[C@@H]3C[C@@]321: 0.51
- C#CC#CCBr.FC1=C(CS)P1 → F[C@@]12C=C=C=C(CBr)[C@]1(CS)P2: 1.08
- C=CC=C=C=N.N/N=C\C(=O)S → N=C=C1C=CCOC1(S)/C=N\N: 1.41
- O=C1CNSN1.[C-]#[N+]C(=O)C=N → N=CC1=N[C]OC2(CNSN2)O1: 1.96